Calculated barriers (gas phase, electronic energies; relative to separate molecules; closed-shell steps only; ±0.6 kcal/mol)

# C/C(Br)=C/O.CC(S)OC=N

| product | barrier (kcal/mol) | kind |
|---|---|---|
| C[C@@H](Br)[C@H](O)S[C@H](C)OC=N | 45.9 | addition |
| C[C@H](S)OCN[C@](C)(Br)C=O | 57.4 | addition |
| C[C@H](S)O/C=N\[C@H](O)[C@H](C)Br | 59.5 | addition |

# C=C(N)NC(=N)CC

| product | barrier (kcal/mol) | kind |
|---|---|---|
| CC(=N)N.CCC#N | 39.3 |  |
| C=C=N.CCC(=N)N | 41.0 |  |
| C=C(N)/N=C(/N)CC | 46.3 | [1,3] hydrogen shift |
| C=C([NH3+])[N-]C(=N)CC | 48.4 | [1,3] hydrogen shift |
| CCC(=N)/N=C(/C)N | 49.0 | [1,3] hydrogen shift |
| CCC(=N)NC(C)=N | 55.6 | [1,3] hydrogen shift |
| C/C=C(/N)NC(C)=N | 67.9 |  |
| C=C(N)N=C=N.CC | 96.9 | loss of ethane |

# C1=CP2CC2S1.N#C/N=N\CO

| product | barrier (kcal/mol) | kind |
|---|---|---|
| N#CN(/N=C/O)[C@H]1CS[C@@H]2CP21 | 25.8 | addition |

# C=C(C)[C@]1(N)CN[C@@H]1CC

| product | barrier (kcal/mol) | kind |
|---|---|---|
| C=C(C)C1=CNC1CC.N | 76.7 | loss of ammonia |
| C=C(C)C(=N)CNCCC | 87.1 |  |